Computed reactant, transition state and product (gas phase, no zero-point energy; ±4 kJ/mol)

O=C(O)/N=C/C=C/c1ccccc1 → N=C/C=C/c1ccccc1.O=C=O (loss of carbon dioxide)

22
reactant, positions in Å
C 0.2 -0.2 -0.2
C -0.6 -0.9 -1.0
C 0.0 -1.7 -2.0
N 1.3 -1.8 -2.3
C -0.3 0.7 0.9
C 0.6 1.4 1.7
C 0.2 2.2 2.7
C -1.1 2.4 3.0
C -2.1 1.7 2.2
C -1.7 0.9 1.2
C 1.6 -2.7 -3.3
O 0.9 -3.3 -4.0
O 2.9 -2.6 -3.5
H 1.3 -0.2 -0.3
H -1.6 -1.0 -0.9
H -0.7 -2.3 -2.6
H 1.7 1.3 1.5
H 1.0 2.8 3.3
H -1.5 3.0 3.8
H -3.1 1.8 2.4
H -2.4 0.3 0.6
H 3.3 -2.0 -2.9

22
transition state, 143 kJ/mol above the reactant
C 0.2 -0.2 -0.2
C -0.6 -0.9 -1.0
C -0.1 -1.8 -2.1
N 1.1 -1.9 -2.4
C -0.2 0.7 0.9
C 0.7 1.4 1.6
C 0.4 2.2 2.6
C -0.9 2.4 3.0
C -1.9 1.7 2.3
C -1.6 0.9 1.2
C 1.6 -2.8 -3.5
O 1.0 -3.5 -4.2
O 2.9 -2.5 -3.3
H 1.2 -0.2 -0.4
H -1.7 -0.9 -0.9
H -0.8 -2.4 -2.6
H 1.8 1.2 1.3
H 1.2 2.7 3.2
H -1.2 3.1 3.8
H -3.0 1.9 2.5
H -2.4 0.4 0.7
H 2.3 -1.7 -2.4

22
product, -29 kJ/mol relative to the reactant
C 0.2 -0.1 -0.1
C -0.5 -0.8 -0.9
C -0.0 -1.7 -2.0
N 1.2 -1.8 -2.4
C -0.3 0.8 1.0
C 0.7 1.4 1.8
C 0.3 2.3 2.8
C -1.1 2.4 3.1
C -2.0 1.8 2.3
C -1.6 0.9 1.3
C 2.1 -3.5 -4.4
O 1.0 -3.8 -4.6
O 3.2 -3.2 -4.3
H 1.3 -0.1 -0.2
H -1.6 -0.9 -0.8
H -0.7 -2.3 -2.5
H 1.7 1.3 1.5
H 1.0 2.8 3.4
H -1.4 3.1 3.9
H -3.1 1.9 2.6
H -2.4 0.4 0.7
H 1.8 -1.2 -1.8

Bond lengths, start to saddle to product (Å; atoms in order): N4–C11 1.43, 1.50, 2.80; O13–H22 0.96, 1.35, 3.43; N4–H22 2.15, 1.23, 1.02